Calculated relative energies of isomers, kcal/mol (gas phase, electronic energies; best shapes found; ±0.6 kcal/mol)

COCC1(C)C=C(C)CO1  0.0
COCC(C)C1=C(C)CO1  23.8
COCC(C)=C=C(C)CO  24.6

C=C(C=C=CCl)C(C)N  0.0
C/C(=C\C#CCl)C(C)N  2.5
C[C@H]1N[C@@]1(C)C=C=CCl  9.1

C=C1C=N/C1=C(/C)O  0.0
CC(=O)C1=NC=C1C  18.8
C=C1C=[NH+]/C1=C(/C)[O-]  19.8

O=C(Cl)CCOC(=O)Cl  0.0
O=C(Cl)OC(=O)CCCl  0.4
O=C(Cl)OC1(Cl)CCO1  25.8